Calculated barriers (gas phase, electronic energies; relative to separate molecules; closed-shell steps only)

reaction, barrier (kJ/mol)
CC(F)N1C=N1.O=C1PCCS1>>CC(F)N1CN1P1CCSC1=O  219 ± 4
C/C=C(\C)[Si](C)(N)SC>>C/C=C(\C)[SiH](C)N.C=S  301 ± 3
C/C=C(\C)[Si](C)(N)SC>>C.C/C=C(\C)[Si](=N)SC  325 ± 3
C/C=C(\C)[Si](C)(N)SC>>CC[C@@]1(C)N[Si@@]1(C)SC  333 ± 3
C/C=C(\C)[Si](C)(N)SC>>C/C=C(\C)S[Si](C)(C)N  422 ± 3
CO[C@@H](F)C(=N)[C@H]1NB1CO>>COC(F)C1=CNB(CO)N1  72 ± 3
CO[C@@H](F)C(=N)[C@H]1NB1CO>>OCB1N[C@@H]1[C-]1[NH2+]CO[C@H]1F  259 ± 3
CO[C@@H](F)C(=N)[C@H]1NB1CO>>C=O.N/C(=C/F)C1NB1CO  280 ± 3
CC1(Br)SC1=O.OCO/C=C/Br>>C[C@@]1(Br)C(=S)O[C@H](Br)[C@H]1OCO  154 ± 4
CNOC(C)NCO>>C=O.CNOC(C)N  187 ± 2
CNOC(C)NCO>>C=N.CC(O)NCO  251 ± 2
CNOC(C)NCO>>C/C=[NH+]\CO.CN[O-]  266 ± 9
CNOC(C)NCO>>C=NC(C)ONC.O  278 ± 2
C=CC(=S)CN.FCC1NS1>>NC/C(S)=C/CN1SC1CF  57 ± 3
CC(=C=C=O)C=O>>C=C1C(=C=O)C1O  229 ± 1
CC(=C=C=O)C=O>>CC1=COC1=C=O  233 ± 8
CC(=C=C=O)C=O>>CC=C=C=O.[C-]#[O+]  251 ± 1
CC[C@@]1(Cl)C[C@@]1(C)O>>C=C(CC)C(C)(O)Cl  149 ± 3
CC[C@@]1(Cl)C[C@@]1(C)O>>C/C=C1/CC1(C)O.Cl  271 ± 2
CC[C@@]1(Cl)C[C@@]1(C)O>>C=C(C)C(O)(Cl)CC  298 ± 9
CC[C@@]1(Cl)C[C@@]1(C)O>>C=C1CC1(Cl)CC.O  333 ± 2
CC[C@@]1(Cl)C[C@@]1(C)O>>C.CCC1(Cl)CC1=O  410 ± 2